[R]CC(=O)F with phosphaethene ([2+2] cycloaddition): calculated barriers for 8 substituents R (gas phase, no zero-point energy; relative to separate molecules; lowest routes found; from a machine-learned potential, ±0.6 kcal/mol)

R = mercapto: C=P.O=C(F)CS → FC1(CS)CPO1

R,barrier / kcal/mol,reaction energy / kcal/mol
mercapto,37.6,-20.6
dimethylamino,37.6,-20.0
methylthio,38.1,-18.8
hydroxy,38.1,-20.0
H,38.7,-18.5
trifluoromethyl,40.2,-21.0
cyclopropyl,40.4,-18.5
acetyl,41.0,-20.3